Loss of carbon dioxide, calculated reaction energy and barrier (electronic energies, gas phase; products apart; closed-shell steps only; ±0.6 kcal/mol)

reaction energy, barrier in kcal/mol
C=C(CO)C(=S)SC(=O)O → C=C(CO)C(=S)S.O=C=O: -11.3, 9.9
CC(C)(C)/C=C/C=N\C(=O)O → CC(C)(C)/C=C/C=N.O=C=O: -5.9, 32.9
O=C(O)/N=C\C=C/F → N=C/C=C\F.O=C=O: -7.1, 33.4
C=C/C=N/C(=O)O → C=CC=N.O=C=O: -5.2, 37.4
C=C=C(N)C(=O)O → CC#CN.O=C=O: -2.1, 40.2
CC1(F)CC=C1COC(=O)O → CC1(F)CC=C1CO.O=C=O: 0.0, 44.5
N=C/C=C/CC(=O)O → C=CCC=N.O=C=O: -1.3, 49.4
C=C/C=N\CC(=O)O → C=CCN=C.O=C=O: -1.9, 56.0
O=C(O)C/N=C/C=C/[SiH3] → C=NC/C=C/[SiH3].O=C=O: 0.1, 57.0
N=C/C=C/CC(=O)O → C/C=C/C=N.O=C=O: -7.4, 74.7
O=C(O)C/N=C/C=C/[SiH3] → C/N=C/C=C/[SiH3].O=C=O: -7.2, 76.4
O=C(O)C/C=C/C=N/C1CC1 → C/C=C/C=N/C1CC1.O=C=O: -6.2, 77.4